Calculated start, saddle point and product (gas phase, electronic energies; machine-learned potential, ±0.8 kcal/mol)

CC1(SCCBr)CC=NCC1 → C=C1CC=NCC1.SCCBr

Reactant (Å):
C 1.1 -1.3 1.3
C 0.6 -0.6 0.0
S -1.2 -0.5 0.0
C -1.6 0.3 1.6
C -2.9 1.0 1.6
Br -2.8 2.7 0.6
C 1.2 0.8 -0.1
C 1.1 1.4 -1.5
N 0.8 0.7 -2.6
C 0.5 -0.7 -2.5
C 1.0 -1.4 -1.2
H 2.2 -1.4 1.2
H 0.9 -0.7 2.2
H 0.6 -2.2 1.4
H -0.8 1.0 1.9
H -1.6 -0.5 2.4
H -3.7 0.4 1.2
H -3.2 1.3 2.6
H 0.7 1.5 0.5
H 2.3 0.8 0.1
H 1.3 2.4 -1.6
H -0.6 -0.8 -2.6
H 0.9 -1.2 -3.4
H 0.6 -2.4 -1.2
H 2.1 -1.5 -1.2

Transition state (Å), 65.7 kcal/mol above it:
C 1.5 -1.1 0.9
C 1.1 -0.3 -0.2
S -1.4 -1.6 0.5
C -1.6 -0.5 2.0
C -2.9 0.3 1.9
Br -2.8 1.6 0.5
C 0.9 1.1 -0.1
C 1.3 1.8 -1.4
N 1.1 1.4 -2.5
C 0.5 0.0 -2.6
C 1.1 -0.9 -1.6
H 2.2 -2.0 0.6
H 1.9 -0.6 1.8
H 0.5 -1.7 1.1
H -0.8 0.1 2.2
H -1.7 -1.2 2.9
H -3.8 -0.3 1.7
H -3.0 0.9 2.8
H -0.2 1.3 -0.0
H 1.3 1.5 0.8
H 1.8 2.8 -1.3
H -0.6 0.2 -2.3
H 0.6 -0.3 -3.6
H 0.6 -1.9 -1.6
H 2.2 -1.1 -1.9

Product (Å), at 21.1 kcal/mol:
C 1.9 -0.8 1.1
C 1.6 -0.1 0.1
S -2.0 -2.0 0.0
C -1.9 -0.9 1.5
C -3.0 0.1 1.5
Br -2.8 1.4 -0.0
C 1.2 1.4 0.2
C 1.4 2.1 -1.2
N 1.0 1.6 -2.3
C 0.6 0.2 -2.2
C 1.5 -0.7 -1.3
H 2.1 -1.9 1.0
H 2.0 -0.4 2.1
H -1.1 -2.9 0.5
H -0.9 -0.4 1.6
H -2.1 -1.5 2.4
H -4.0 -0.3 1.3
H -3.0 0.8 2.3
H 0.2 1.5 0.5
H 1.8 1.9 0.9
H 1.7 3.1 -1.2
H -0.5 0.2 -1.8
H 0.5 -0.2 -3.2
H 1.1 -1.7 -1.3
H 2.5 -0.7 -1.8

Bond lengths, start to saddle to product (Å; atoms in order): C1–H14 1.09, 1.19, 3.73; C2–S3 1.83, 2.94, 4.00; S3–H14 2.91, 1.98, 1.34


C=C(C)CC(C(=O)[O-])S(C)(=O)=O → C=C(C)CC(C(=O)O)=S(C)(=O)[O-] ([1,3] hydrogen shift)

Reactant (Å):
C 0.4 1.0 0.2
C 0.2 -0.5 -0.0
C -0.6 -0.8 -1.3
O -0.5 0.1 -2.3
O -1.3 -1.8 -1.3
C -0.8 1.7 0.9
C -2.0 1.7 0.1
C -0.7 2.3 2.0
S 1.7 -1.3 -0.1
C 1.4 -2.8 -0.9
O 2.7 -0.6 -0.9
O 2.1 -1.6 1.3
H 0.7 1.5 -0.7
H 1.3 1.1 0.9
H -0.3 -0.9 0.8
H -2.8 2.3 0.6
H -1.9 2.0 -0.9
H -2.4 0.6 0.0
H -1.5 2.8 2.5
H 0.3 2.3 2.6
H 1.2 -2.7 -1.9
H 0.6 -3.3 -0.3
H 2.4 -3.4 -0.8

Transition state (Å), 45.9 kcal/mol above it:
C 0.5 1.0 0.3
C 0.3 -0.4 -0.1
C -0.5 -0.6 -1.4
O -0.5 -0.0 -2.5
O -1.4 -1.6 -1.1
C -0.8 1.7 0.9
C -2.0 1.7 0.1
C -0.8 2.2 2.1
S 1.8 -1.2 -0.1
C 1.5 -2.8 -0.7
O 2.7 -0.6 -1.1
O 2.3 -1.3 1.2
H 0.8 1.6 -0.6
H 1.3 1.1 1.0
H -0.8 -1.4 0.0
H -2.8 2.3 0.6
H -1.8 2.1 -0.9
H -2.4 0.7 -0.1
H -1.6 2.7 2.6
H 0.1 2.2 2.8
H 1.1 -2.8 -1.7
H 0.8 -3.3 -0.1
H 2.4 -3.3 -0.7

Product (Å), at 5.5 kcal/mol:
C 0.4 1.4 -0.2
C 0.7 0.1 -0.9
C 0.2 -0.2 -2.2
O -0.6 0.6 -2.7
O 0.5 -1.3 -2.9
C -0.8 1.3 0.7
C -2.1 0.9 0.1
C -0.6 1.5 2.1
S 1.7 -1.0 -0.1
C 0.6 -2.0 1.0
O 2.2 -2.0 -1.0
O 2.5 -0.4 0.9
H 0.2 2.1 -1.0
H 1.3 1.7 0.3
H 1.2 -1.8 -2.4
H -2.9 0.8 0.9
H -2.4 1.7 -0.6
H -2.0 -0.0 -0.4
H -1.4 1.4 2.7
H 0.4 1.7 2.5
H -0.1 -2.5 0.3
H 0.0 -1.3 1.6
H 1.2 -2.7 1.5

Changing bonds at start, saddle and product (Å; atoms numbered as listed): C2–H15 1.09, 1.47, 2.38; O5–H15 2.46, 1.22, 0.98